Computed reactions and their energies (electronic energies, gas phase; relative to separate molecules; products in contact; from a machine-learned potential)

From CCN=C=S.O=[O+][O-]
  C/C=N/C#[S+].[O-]OO   reaction energy 41 ± 9 kJ/mol  (hydrogen transfer between molecules)


From O=[O+][O-].S=C=NCS
  SC/N=C1\OOOS1   reaction energy -108 ± 2 kJ/mol  ([3+2] cycloaddition)
  O=[O+]O.S=C=NC[S-]   reaction energy 9 ± 9 kJ/mol  (hydrogen transfer between molecules)
  [O-]OO.[S+]#C/N=C\S   reaction energy 17 ± 9 kJ/mol  (hydrogen transfer between molecules)


From O=[O+][O-].OCCN=C=S
  OCC/N=C1\OOOS1   reaction energy -105 ± 3 kJ/mol  ([3+2] cycloaddition)
  OC/C=N/C#[S+].[O-]OO   reaction energy 26 ± 9 kJ/mol  (hydrogen transfer between molecules)